Partners for CC(=O)F: lowest calculated barriers found (electronic energies, gas phase; reactants and products apart; ±2 kJ/mol)

| partner | products | barrier (kJ/mol) | reaction energy (kJ/mol) |
|---|---|---|---|
| acetic acid | CC(=O)OC(C)(O)F | 51 | -17 |
| hydroxylamine | CC(=O)NO.F | 83 | -29 |
| methylenetrimethylphosphorane | C=C(F)OP(C)(C)(C)C | 37 | -23 |
| dimethylborane | CB(C)OC(C)F | 32 | -183 |
| methyl azide | CN1N=NC(C)(F)O1 | 162 | 87 |